Calculated start, saddle point and product (gas phase, no zero-point energy; from a machine-learned potential, ±2 kJ/mol)

CC1CO/C1=N\O → CC1CC(=O)N1O

Reactant (Å):
C -0.959 0.209 -1.496
C -0.785 -0.145 -0.034
C 0.056 -1.395 0.295
O 1.044 -0.571 1.001
C 0.319 0.561 0.698
N 0.602 1.763 0.960
O 1.808 1.914 1.657
H -1.360 1.215 -1.596
H -1.643 -0.486 -1.981
H -0.001 0.174 -2.015
H -1.731 -0.113 0.502
H 0.515 -1.882 -0.561
H -0.384 -2.119 0.973
H 2.192 1.033 1.767

Transition state (Å), 213 kJ/mol above it:
C -0.693 -1.039 -1.281
C -0.002 0.230 -0.856
C -0.699 1.181 -0.021
O 1.130 1.313 0.979
C 0.703 0.155 0.524
N 0.640 -0.975 1.176
O 1.254 -0.820 2.415
H -1.332 -1.417 -0.487
H -1.292 -0.856 -2.171
H 0.048 -1.803 -1.501
H 0.654 0.688 -1.587
H -0.554 2.246 -0.088
H -1.495 0.813 0.612
H 1.492 0.126 2.460

Product (Å), at -64 kJ/mol:
C -0.860 -1.309 -0.901
C -0.013 -0.117 -0.544
C -0.687 1.160 0.025
O 0.854 1.787 1.970
C 0.349 1.063 1.151
N 0.667 -0.211 0.761
O 1.895 -0.820 0.987
H -1.569 -1.520 -0.102
H -1.411 -1.121 -1.821
H -0.237 -2.190 -1.051
H 0.697 0.133 -1.335
H -0.581 2.053 -0.581
H -1.717 1.026 0.344
H 2.468 -0.094 1.274

Changing bonds at start, saddle and product (Å; atoms numbered as listed): C2-C5 1.50, 1.55, 2.10; C3-O4 1.47, 2.09, 2.56; C2-N6 2.56, 2.45, 1.48; C3-C5 2.01, 1.82, 1.53